Calculated reaction path (gas phase, electronic energies; machine-learned potential, ±0.7 kcal/mol)

C=CCC([O-])=[Si]=[NH2+] → C=CCC=O.[NH+]#[Si-]

Reactant (Å):
N -0.3 -1.4 -2.1
Si -0.8 -1.9 -0.5
C -1.1 1.7 0.7
C -0.2 0.9 1.3
C 1.0 0.3 0.6
C 0.8 -1.1 0.4
O 1.5 -2.0 0.8
H -0.8 -1.8 -2.9
H 0.5 -0.9 -2.4
H -1.1 1.9 -0.3
H -2.0 2.0 1.3
H -0.2 0.7 2.4
H 2.0 0.5 1.1
H 1.1 0.8 -0.4

Transition state (Å), 62.6 kcal/mol above it:
N -0.7 -1.6 -2.0
Si -1.1 -2.0 -0.4
C -1.1 1.6 0.6
C -0.0 1.0 1.2
C 1.2 0.5 0.4
C 0.9 -1.0 0.1
O 1.5 -1.9 0.6
H -1.0 -1.9 -2.9
H 0.3 -1.2 -1.2
H -1.1 1.9 -0.4
H -1.9 1.9 1.2
H -0.0 0.7 2.2
H 2.1 0.6 0.9
H 1.2 1.1 -0.5

Product (Å), at +11.4 kcal/mol:
N -1.8 -2.2 -1.7
Si -2.2 -2.5 -0.2
C -0.9 1.7 0.4
C 0.1 1.0 1.0
C 1.4 0.6 0.4
C 1.4 -0.8 -0.0
O 2.0 -1.7 0.6
H -1.6 -2.0 -2.7
H 0.8 -1.0 -0.9
H -0.7 2.2 -0.6
H -1.8 1.9 0.8
H -0.2 0.5 2.0
H 2.2 0.8 1.2
H 1.6 1.3 -0.4

Changing bonds at start, saddle and product (Å; atoms numbered as listed): N1–H9 1.01, 1.33, 2.98; Si2–C6 1.94, 2.31, 3.96; C6–H9 2.75, 1.43, 1.10


C=C1[C@H](O)C(=O)[C@H]1ON → C=C1[C@H](ON)[C@]1(O)C=O

Reactant (Å):
C 1.2 -0.2 -1.5
C 0.4 0.2 -0.5
C -0.7 1.3 -0.4
O -0.5 2.5 -1.1
C -0.4 1.2 1.1
O -0.5 2.0 2.0
C 0.2 -0.2 1.0
O -0.7 -1.2 1.2
N -0.1 -2.5 0.8
H 1.9 -1.0 -1.3
H 1.1 0.3 -2.5
H -1.7 0.9 -0.6
H 0.2 2.9 -0.8
H 1.2 -0.4 1.5
H -0.7 -2.7 0.0
H -0.4 -3.1 1.6

Transition state (Å), 43.4 kcal/mol above it:
C 1.4 -0.1 -1.4
C 0.5 0.1 -0.5
C -0.8 1.3 -0.6
O -0.6 2.5 -1.0
C -0.4 1.1 0.8
O 0.2 2.2 1.2
C 0.1 -0.3 0.9
O -0.9 -1.2 1.1
N -0.3 -2.5 0.9
H 2.1 -0.9 -1.3
H 1.5 0.6 -2.2
H -1.6 0.7 -1.0
H -0.1 2.8 0.4
H 1.0 -0.4 1.6
H -0.8 -2.8 0.0
H -0.7 -3.1 1.6

Product (Å), at +12.2 kcal/mol:
C 1.8 -0.3 -1.2
C 0.9 0.1 -0.3
C -1.2 1.4 -0.5
O -1.6 2.5 -0.6
C 0.0 1.1 0.2
O 0.6 2.2 0.9
C 0.1 -0.2 0.9
O -1.0 -1.1 0.8
N -0.5 -2.4 0.7
H 2.2 -1.3 -1.2
H 2.1 0.4 -2.0
H -1.6 0.6 -1.1
H -0.1 2.9 0.7
H 0.6 -0.2 1.9
H -0.9 -2.8 -0.1
H -1.0 -2.9 1.5

Changing bonds at start, saddle and product (Å; atoms numbered as listed): C2–C3 1.53, 1.74, 2.53; O4–H13 0.96, 1.53, 2.07; C2–C5 2.08, 1.83, 1.48; O6–H13 3.01, 1.07, 0.97


C[Si](C)(C)CC(C=O)CF → C[Si](C)(C)O[C@@H]1C[C@H]1CF

Reactant (Å):
C -0.6 -0.2 0.7
C 0.1 -1.5 0.9
C 0.2 -2.2 -0.5
O 1.2 -2.5 -1.0
Si 0.1 1.1 -0.5
C -0.3 0.7 -2.2
C -0.7 2.8 -0.0
C 1.9 1.2 -0.2
C -0.5 -2.4 1.9
F -1.8 -2.7 1.5
H -1.7 -0.4 0.5
H -0.7 0.3 1.7
H 1.2 -1.3 1.2
H -0.8 -2.4 -0.9
H 0.1 -0.3 -2.5
H 0.0 1.5 -2.9
H -1.4 0.6 -2.4
H -0.3 3.6 -0.7
H -0.5 3.1 1.0
H -1.8 2.7 -0.1
H 2.2 1.4 0.8
H 2.4 1.9 -0.9
H 2.4 0.2 -0.5
H 0.1 -3.3 2.0
H -0.5 -1.9 2.9

Transition state (Å), 51.6 kcal/mol above it:
C -0.4 -0.1 1.1
C -0.1 -1.6 1.5
C 0.1 -1.4 0.0
O 1.2 -1.2 -0.6
Si 0.4 0.7 -0.8
C -0.2 0.3 -2.5
C -0.5 2.3 -0.4
C 2.2 1.3 -0.5
C -1.2 -2.4 2.1
F -2.4 -2.1 1.3
H -1.4 0.2 1.2
H 0.3 0.6 1.6
H 0.9 -1.7 2.0
H -0.8 -1.7 -0.5
H 0.4 -0.4 -3.0
H -0.3 1.2 -3.1
H -1.2 -0.1 -2.4
H -0.3 3.0 -1.2
H -0.3 2.7 0.6
H -1.6 2.1 -0.5
H 2.5 1.2 0.5
H 2.3 2.3 -0.8
H 2.9 0.6 -1.1
H -1.0 -3.4 2.0
H -1.4 -2.1 3.1

Product (Å), at -8.8 kcal/mol:
C -1.1 -0.2 1.8
C -0.4 -1.6 1.8
C -0.5 -0.8 0.6
O 0.7 -0.3 0.1
Si 0.8 0.9 -1.0
C 0.1 0.3 -2.6
C -0.2 2.4 -0.4
C 2.6 1.3 -1.2
C -1.3 -2.8 2.0
F -2.5 -2.6 1.3
H -2.1 -0.2 1.9
H -0.5 0.6 2.3
H 0.5 -1.7 2.3
H -1.2 -1.1 -0.2
H 0.6 -0.6 -3.0
H 0.2 1.1 -3.4
H -1.0 0.0 -2.5
H -0.2 3.2 -1.2
H 0.2 2.8 0.5
H -1.2 2.1 -0.3
H 3.0 1.7 -0.3
H 2.7 2.1 -2.0
H 3.2 0.5 -1.5
H -0.8 -3.7 1.5
H -1.5 -3.0 3.0

Bond lengths, start to saddle to product (Å; atoms in order): C1–Si5 1.89, 2.17, 3.59; C1–C3 2.50, 1.78, 1.50; O4–Si5 3.82, 2.04, 1.66